Easiest reactions found, calculated (gas phase, no zero-point energy; reactants and products apart; closed-shell steps only; from a machine-learned potential)

Reactant: CCO.COC(=O)OCC(F)(F)F
Product: CCOC(=O)OCC(F)(F)F.CO
Barrier: 200 ± 4 kJ/mol
Reaction energy: 0 ± 4 kJ/mol

Reactant: CCO.COC(=O)OCC(F)(F)F
Product: COC(O)(CCO)OCC(F)(F)F
Barrier: 343 ± 4 kJ/mol
Reaction energy: 17 ± 4 kJ/mol

Reactant: CCO.COC(=O)OCC(F)(F)F
Product: COC(=O)C(C)O.OCC(F)(F)F
Barrier: 363 ± 4 kJ/mol
Reaction energy: -5 ± 4 kJ/mol

* * *

Reactant: C=P.COC(=O)OCCc1ccccc1
Product: C=POC(OC)OCCc1ccccc1
Barrier: 216 ± 4 kJ/mol
Reaction energy: -22 ± 4 kJ/mol

* * *

Reactant: CC(=S)N1ON[C@@H]2C[C@@H]21
Product: CC(=S)/[N+]([O-])=C/CC=N
Barrier: 226 ± 9 kJ/mol
Reaction energy: -117 ± 3 kJ/mol

* * *

Reactant: CN(C)C.COC(=O)OCC(N)=O
Product: COC(=O)OCC(N)(OC)N(C)C
Barrier: 321 ± 4 kJ/mol
Reaction energy: 43 ± 4 kJ/mol

Reactant: CN(C)C.COC(=O)OCC(N)=O
Product: COC(=O)OCC(N)(O)CN(C)C
Barrier: 333 ± 4 kJ/mol
Reaction energy: -3 ± 4 kJ/mol

* * *

Reactant: C=C(O)N(C#N)SC(=O)Cl
Product: N#C/N=C(\O)COC(=S)Cl
Barrier: 155 ± 3 kJ/mol
Reaction energy: -39 ± 3 kJ/mol

Reactant: C=C(O)N(C#N)SC(=O)Cl
Product: N#C/N=C(/O)COC(=S)Cl
Barrier: 160 ± 3 kJ/mol
Reaction energy: -39 ± 3 kJ/mol

Reactant: C=C(O)N(C#N)SC(=O)Cl
Product: N#C/N=C(/O)CCl.O=C=S
Barrier: 185 ± 9 kJ/mol
Reaction energy: -132 ± 3 kJ/mol

Reactant: C=C(O)N(C#N)SC(=O)Cl
Product: C=C=O.N=C=NSC(=O)Cl
Barrier: 191 ± 3 kJ/mol
Reaction energy: 57 ± 3 kJ/mol

Reactant: C=C(O)N(C#N)SC(=O)Cl
Product: N#CN1SC(O)(Cl)CC1=O
Barrier: 212 ± 3 kJ/mol
Reaction energy: -61 ± 3 kJ/mol

Reactant: C=C(O)N(C#N)SC(=O)Cl
Product: CC(=O)N(C#N)SC(=O)Cl
Barrier: 225 ± 3 kJ/mol
Reaction energy: -94 ± 3 kJ/mol

Reactant: C=C(O)N(C#N)SC(=O)Cl
Product: C=C=O.N#CNSC(=O)Cl
Barrier: 234 ± 3 kJ/mol
Reaction energy: 60 ± 3 kJ/mol

* * *

Reactant: COC(=O)OC[SiH3].S
Product: COC(O)(S)OC[SiH3]
Barrier: 159 ± 2 kJ/mol
Reaction energy: 52 ± 2 kJ/mol

Reactant: COC(=O)OC[SiH3].S
Product: COC(=O)S.OC[SiH3]
Barrier: 199 ± 2 kJ/mol
Reaction energy: 37 ± 2 kJ/mol

Reactant: COC(=O)OC[SiH3].S
Product: CO.O=C(S)OC[SiH3]
Barrier: 200 ± 2 kJ/mol
Reaction energy: 35 ± 2 kJ/mol

Reactant: COC(=O)OC[SiH3].S
Product: COC(=O)OC[SiH2]S.[H][H]
Barrier: 210 ± 2 kJ/mol
Reaction energy: -43 ± 2 kJ/mol